Calculated reaction path (gas phase, electronic energies; machine-learned potential, ±3 kJ/mol)

O=C(O)CC(=O)CCC(=O)C1CC1 → C=C(O)CCC(=O)C1CC1.O=C=O (loss of carbon dioxide)

Start (Å)
O -1.9 -0.9 0.6
C -1.6 -0.7 -0.6
C -1.3 0.6 -1.2
C -0.6 1.5 -0.1
C 0.7 1.0 0.2
O 1.1 -0.1 -0.2
C -1.4 -1.9 -1.5
C -2.1 -3.2 -1.2
O -2.2 -4.1 -2.0
O -2.4 -3.4 0.1
C 1.6 1.7 1.2
C 2.4 0.9 2.1
C 3.1 1.7 1.0
H -0.7 0.6 -2.1
H -2.3 1.1 -1.5
H -0.5 2.5 -0.5
H -1.2 1.6 0.8
H -0.3 -2.1 -1.6
H -1.7 -1.6 -2.5
H -2.2 -2.6 0.6
H 1.1 2.6 1.6
H 2.6 1.3 3.1
H 2.4 -0.1 2.0
H 3.4 1.1 0.1
H 3.6 2.6 1.2

Saddle point (Å), 122 kJ/mol above the start
O -1.9 -1.3 0.7
C -1.4 -1.1 -0.5
C -1.3 0.3 -0.9
C -0.7 1.3 0.1
C 0.8 0.9 0.4
O 1.2 -0.1 -0.0
C -1.0 -2.2 -1.3
C -2.6 -3.1 -1.4
O -2.8 -3.4 -2.6
O -3.1 -3.3 -0.3
C 1.6 1.9 1.1
C 2.8 1.4 1.9
C 3.0 2.1 0.6
H -0.8 0.4 -1.9
H -2.3 0.6 -1.1
H -0.8 2.3 -0.2
H -1.2 1.2 1.1
H -0.6 -3.0 -0.8
H -0.7 -2.0 -2.3
H -2.3 -2.2 0.6
H 1.1 2.8 1.4
H 3.0 2.0 2.8
H 2.8 0.3 1.9
H 3.3 1.4 -0.2
H 3.4 3.1 0.6

Product (Å), 16 kJ/mol from the start
O -2.1 -1.1 0.8
C -1.2 -1.3 -0.2
C -1.2 -0.0 -1.1
C -0.5 1.1 -0.4
C 1.0 1.0 -0.3
O 1.6 0.2 -0.9
C -0.6 -2.4 -0.4
C -3.9 -2.8 -0.8
O -4.0 -2.1 -1.7
O -3.8 -3.5 0.1
C 1.7 1.9 0.7
C 2.9 1.3 1.4
C 3.1 2.3 0.4
H -0.6 -0.3 -2.0
H -2.2 0.2 -1.4
H -0.7 2.1 -0.9
H -0.9 1.3 0.6
H -0.7 -3.2 0.3
H 0.1 -2.5 -1.2
H -2.1 -1.8 1.4
H 1.0 2.6 1.3
H 3.0 1.6 2.5
H 3.1 0.3 1.2
H 3.4 2.0 -0.6
H 3.3 3.3 0.7

Bond lengths, start to saddle to product (Å; atoms in order): C7–C8 1.52, 1.83, 3.41; O10–H20 0.98, 1.60, 2.71; O1–H20 1.74, 1.01, 0.96


N#CC(=O)CCC(=O)c1ccc(F)cc1 → N#CC1(O)CC=C(c2ccc(F)cc2)O1

Start (Å)
O 1.5 -0.9 0.0
C 0.4 -0.5 -0.0
C -0.8 -1.3 0.4
C -0.4 -2.6 0.9
C 0.4 -2.5 2.2
O 0.4 -1.6 2.9
C 0.2 0.9 -0.6
C -1.1 1.5 -0.7
C -1.3 2.7 -1.2
C -0.2 3.4 -1.6
F -0.3 4.6 -2.2
C 1.1 2.9 -1.6
C 1.3 1.6 -1.0
C 1.1 -3.8 2.6
N 1.7 -4.8 2.8
H -1.5 -1.4 -0.4
H -1.3 -0.7 1.2
H -1.3 -3.3 1.1
H 0.2 -3.2 0.2
H -2.0 0.9 -0.4
H -2.3 3.2 -1.3
H 2.0 3.5 -1.9
H 2.2 1.2 -0.9

Saddle point (Å), 198 kJ/mol above the start
O 1.1 -1.0 0.6
C -0.0 -0.5 0.2
C -1.1 -1.3 0.5
C -0.6 -2.7 0.8
C 0.5 -2.2 1.8
O -0.0 -1.5 2.7
C -0.0 0.8 -0.5
C -1.2 1.4 -0.8
C -1.2 2.7 -1.4
C 0.1 3.2 -1.8
F 0.1 4.4 -2.4
C 1.3 2.6 -1.5
C 1.2 1.3 -0.9
C 1.7 -3.0 2.1
N 2.6 -3.7 2.3
H -2.1 -1.1 0.1
H -0.9 -1.0 1.9
H -1.3 -3.3 1.3
H -0.2 -3.2 -0.1
H -2.1 1.0 -0.5
H -2.1 3.2 -1.6
H 2.2 3.0 -1.8
H 2.1 0.8 -0.7

Product (Å), 35 kJ/mol from the start
O 1.0 -1.0 0.7
C -0.2 -0.5 0.2
C -1.2 -1.4 0.4
C -0.7 -2.6 1.0
C 0.7 -2.1 1.5
O 0.6 -1.7 2.9
C -0.1 0.8 -0.5
C -1.2 1.3 -1.2
C -1.2 2.5 -1.8
C 0.0 3.2 -1.8
F 0.1 4.4 -2.4
C 1.2 2.7 -1.1
C 1.1 1.5 -0.5
C 1.7 -3.1 1.4
N 2.5 -3.9 1.3
H -2.2 -1.2 0.0
H -0.1 -1.0 3.0
H -1.3 -2.9 1.9
H -0.6 -3.4 0.3
H -2.2 0.8 -1.2
H -2.0 3.0 -2.3
H 2.1 3.3 -1.2
H 1.9 1.1 0.0

Bond lengths, start to saddle to product (Å; atoms in order): C3–H17 1.09, 1.42, 2.86; O1–C5 2.92, 1.80, 1.43; O6–H17 2.60, 1.29, 0.96


C=C(CC)C(CO)C(F)=S → C=C(/C=C(\F)S)CC.C=O (loss of formaldehyde)

Start (Å)
C 0.7 1.6 -0.8
C 0.6 0.5 -0.1
C 1.7 -0.3 0.3
C 1.9 -1.6 -0.4
C -0.8 -0.0 0.2
C -1.9 0.3 -0.7
O -3.1 -0.3 -0.4
C -1.1 0.4 1.6
F -1.6 1.7 1.6
S -1.0 -0.4 3.0
H -0.1 2.2 -1.2
H 1.7 2.0 -1.1
H 1.6 -0.5 1.4
H 2.6 0.3 0.2
H 2.8 -2.2 -0.1
H 1.0 -2.3 -0.3
H 2.1 -1.4 -1.5
H -0.8 -1.1 0.3
H -1.6 0.0 -1.7
H -2.0 1.4 -0.8
H -3.5 0.2 0.3

Saddle point (Å), 164 kJ/mol above the start
C 0.6 1.7 -0.8
C 0.7 0.5 -0.1
C 2.0 -0.2 -0.1
C 1.9 -1.6 -0.8
C -0.5 -0.1 0.6
C -2.3 0.2 -0.6
O -3.2 -0.5 -0.1
C -1.1 0.5 1.7
F -0.8 1.7 2.0
S -2.4 -0.3 2.5
H -0.3 2.3 -0.8
H 1.4 2.2 -1.3
H 2.2 -0.4 1.0
H 2.8 0.4 -0.5
H 2.9 -2.1 -0.7
H 1.2 -2.2 -0.4
H 1.7 -1.4 -1.8
H -0.6 -1.2 0.5
H -1.7 -0.1 -1.4
H -2.3 1.3 -0.4
H -3.1 -0.4 1.2

Product (Å), 87 kJ/mol from the start
C 0.9 2.0 0.1
C 0.9 0.7 0.4
C 2.1 -0.2 0.0
C 1.7 -1.2 -1.1
C -0.1 -0.0 1.2
C -2.3 -0.3 -1.4
O -3.3 -0.6 -0.8
C -1.3 0.4 1.5
F -1.8 1.6 1.1
S -2.5 -0.4 2.5
H 0.1 2.6 0.4
H 1.7 2.4 -0.5
H 2.4 -0.7 0.9
H 2.9 0.4 -0.3
H 2.5 -1.9 -1.3
H 0.9 -1.8 -0.7
H 1.4 -0.7 -2.0
H 0.1 -1.0 1.5
H -1.8 -1.1 -2.0
H -1.8 0.7 -1.3
H -3.4 -0.5 1.6

Changing bonds at start, saddle and product (Å; atoms numbered as listed): C5–C6 1.53, 2.21, 3.39; O7–H21 0.96, 1.26, 2.41; S10–H21 3.77, 1.57, 1.34